Lowest calculated barriers found (electronic energies, gas phase; products apart; closed-shell steps only)

**C=C(C[C@H](C)[C@H](C)F)OC**
→ C/C=C(/C)F.C=C(C)OC: Ea = 2.90 ± 0.03 eV, ΔE 0.92 ± 0.03 eV
→ CCC(=O)C[C@H](C)[C@H](C)F: Ea = 3.31 ± 0.03 eV, ΔE -0.92 ± 0.03 eV
→ C#CC[C@H](C)[C@H](C)F.CO: Ea = 3.57 ± 0.03 eV, ΔE 1.52 ± 0.03 eV
→ C=C=C[C@H](C)[C@H](C)F.CO: Ea = 3.72 ± 0.03 eV, ΔE 1.49 ± 0.03 eV
→ CO[C@@H]1CC[C@H](F)[C@@H](C)C1: Ea = 5.09 ± 0.03 eV, ΔE -0.67 ± 0.03 eV
**CS[C@H]1N[C@H](C)C1=O**
→ CC1N=CC1=O.CS: Ea = 2.37 ± 0.09 eV, ΔE 0.94 ± 0.02 eV
**CO[C@]1(C)C=CCS[C@@H]1CN**
→ C=O.CC1=CCCSC1CN: Ea = 2.13 ± 0.03 eV, ΔE 0.40 ± 0.03 eV
→ COC1(C)C=CCS[C-]1C[NH3+]: Ea = 2.73 ± 0.03 eV, ΔE 2.53 ± 0.03 eV
→ C=CCC(C)(OC)C(=S)CN: Ea = 3.10 ± 0.03 eV, ΔE 0.76 ± 0.03 eV
→ COC(C)(/C=C\CS)/C=C/N: Ea = 3.36 ± 0.03 eV, ΔE 0.78 ± 0.03 eV
→ C=N.COC1(C)C=CCSC1: Ea = 4.38 ± 0.03 eV, ΔE 0.96 ± 0.03 eV
**C=C([SiH2]CC)C(C)(O)O**
→ C=C([SiH2]CC)C(C)=O.O: Ea = 1.90 ± 0.03 eV, ΔE 0.24 ± 0.03 eV
→ C=C=C(C)O.CC[SiH2]O: Ea = 1.92 ± 0.03 eV, ΔE 0.49 ± 0.03 eV
→ C=C(O)C(=C)[SiH2]CC.O: Ea = 3.01 ± 0.03 eV, ΔE 0.81 ± 0.03 eV
→ C=C[SiH2]CC.CC(=O)O: Ea = 3.32 ± 0.03 eV, ΔE 0.02 ± 0.03 eV
→ C.C=C([SiH2]CC)C(=O)O: Ea = 3.52 ± 0.03 eV, ΔE -0.21 ± 0.03 eV
**CC(CC=O)S(C)=O**
→ [CH2-][S+]1OC(O)CC1C: Ea = 1.74 ± 0.02 eV, ΔE 0.76 ± 0.02 eV
→ [CH2-][S+](O)C(C)CC=O: Ea = 2.18 ± 0.02 eV, ΔE 1.26 ± 0.02 eV
→ C[C-]1CC(O)O[S+]1C: Ea = 2.25 ± 0.03 eV, ΔE 2.00 ± 0.02 eV
→ C[C-](CC=O)[S+](C)O: Ea = 2.34 ± 0.02 eV, ΔE 1.22 ± 0.02 eV
→ CO[S+](C)[CH-]CC=O: Ea = 4.01 ± 0.02 eV, ΔE 1.72 ± 0.02 eV
**BC1=CCC=C1C(N)C#N**
→ BC1=CCC=C1.N#CC=N: Ea = 4.86 ± 0.03 eV, ΔE 1.13 ± 0.03 eV
**O=CCC(C=O)CS**
→ O=C[C@H]1CS[C@@H](O)C1: Ea = 1.89 ± 0.03 eV, ΔE -0.40 ± 0.02 eV
→ O[C@H]1OC=C[C@@H]1CS: Ea = 1.93 ± 0.03 eV, ΔE 0.05 ± 0.02 eV
→ C=S.O=CC/C=C/O: Ea = 1.94 ± 0.02 eV, ΔE 1.56 ± 0.02 eV
→ OC1CC(CS)=CO1: Ea = 1.99 ± 0.03 eV, ΔE -0.01 ± 0.02 eV
→ O=CC[C@H]1CS[C@H]1O: Ea = 2.11 ± 0.02 eV, ΔE 0.21 ± 0.02 eV
→ O=CC(/C=C\O)CS: Ea = 3.22 ± 0.02 eV, ΔE 0.24 ± 0.02 eV
→ CC(C=O)CSC=O: Ea = 3.33 ± 0.02 eV, ΔE -0.29 ± 0.02 eV
→ C=S.O=CCCC=O: Ea = 3.59 ± 0.02 eV, ΔE 1.13 ± 0.02 eV
**CC(N)CC=O**
→ C=CO.CC=N: Ea = 1.80 ± 0.02 eV, ΔE 1.17 ± 0.02 eV
→ CC(N)/C=C\O: Ea = 2.01 ± 0.02 eV, ΔE 0.14 ± 0.02 eV
→ C[C@H]1C[C@H](O)N1: Ea = 2.22 ± 0.02 eV, ΔE 0.50 ± 0.02 eV
→ C=CN.C=CO: Ea = 2.26 ± 0.02 eV, ΔE 1.30 ± 0.02 eV
→ CC(=N)CCO: Ea = 2.34 ± 0.02 eV, ΔE -0.02 ± 0.02 eV
→ C/C=C/C=O.N: Ea = 2.44 ± 0.02 eV, ΔE 0.50 ± 0.02 eV
→ C=C(C)N.C=O: Ea = 2.55 ± 0.02 eV, ΔE 1.08 ± 0.02 eV
→ CC(N)/C=C/O: Ea = 3.04 ± 0.02 eV, ΔE 0.37 ± 0.02 eV
→ C=CCC=O.N: Ea = 3.21 ± 0.02 eV, ΔE 0.78 ± 0.02 eV
→ C.N=CCC=O: Ea = 3.81 ± 0.09 eV, ΔE 0.75 ± 0.02 eV
→ C[C@H]1C[C@@H](O)N1: Ea = 3.83 ± 0.02 eV, ΔE 0.46 ± 0.02 eV
→ C[NH2+][CH-]CC=O: Ea = 3.84 ± 0.09 eV, ΔE 2.81 ± 0.02 eV
**C[BH-](C)[O+]1CC1CC#N**
→ CB(C)OCCCC#N: Ea = 1.79 ± 0.03 eV, ΔE -2.99 ± 0.03 eV
→ CBOCC(C)CC#N: Ea = 2.30 ± 0.03 eV, ΔE -2.60 ± 0.03 eV
**CB/C(N)=C(/C)N**
→ CBC(N)C(C)=N: Ea = 1.90 ± 0.02 eV, ΔE 0.32 ± 0.02 eV
→ C=C([NH3+])/C(N)=[BH-]/C: Ea = 3.06 ± 0.02 eV, ΔE 1.72 ± 0.02 eV
→ CBC(=N)C(C)N: Ea = 3.88 ± 0.03 eV, ΔE 0.44 ± 0.02 eV
**N#CC(CC=O)CCCl**
→ C=CO.N#C/C=C\CCl: Ea = 2.65 ± 0.03 eV, ΔE 1.35 ± 0.03 eV
→ C=CC(C#N)CC=O.Cl: Ea = 2.77 ± 0.03 eV, ΔE 0.87 ± 0.03 eV
→ N#CC(/C=C\O)CCCl: Ea = 3.07 ± 0.03 eV, ΔE 0.24 ± 0.03 eV
→ N#C[C@H]1C[C@@H](O)[C@H](Cl)C1: Ea = 3.59 ± 0.03 eV, ΔE -0.40 ± 0.03 eV
→ OC1CC(CCCl)=C=N1: Ea = 3.72 ± 0.03 eV, ΔE 3.24 ± 0.09 eV
→ C=C=O.N=C=CCCCl: Ea = 3.84 ± 0.03 eV, ΔE 2.02 ± 0.03 eV
→ N=C=C(CC=O)CCCl: Ea = 3.98 ± 0.03 eV, ΔE 1.07 ± 0.03 eV
→ N=C1[C@H](C=O)[C@@H]1CCCl: Ea = 4.00 ± 0.09 eV, ΔE 1.56 ± 0.03 eV
**CNC(N)[BH2-][N+]1=C(CN)CO1**
→ CNC(N)[BH-]1[NH+]=C(CN)CO1: Ea = 1.79 ± 0.03 eV, ΔE -3.57 ± 0.03 eV
→ C/N=C/[BH2-][N+]1=C(CN)CO1.N: Ea = 2.24 ± 0.03 eV, ΔE 0.78 ± 0.03 eV